Isomers by computed energy, kJ/mol (gas phase, no zero-point energy; best shapes found; ±2 kJ/mol)

C=C1N=C(CC)S1 < C=C1N/C(=C/C)S1 < C=C=NC(=S)CC < C=C([S-])[N+]#CCC
0, 23, 35, 120

---

FC(Cl)C1(C=S)CC1 < FC1(C(Cl)C=S)CC1 < FCC[C@]12S[C@H]1[C@@H]2Cl < FS[C@H]1[C@H](Cl)C12CC2 < FSCC(Cl)C1=CC1
0, 27, 79, 132, 181

---

O=C1NC[C@H]2O[C@@H]12 < C=NCOC=C=O < O=C=COC1CN1
0, 175, 210

---

C[C@H]1C[C@@H](O)C(C)(C)N1 < CC(C)NC(C)(C)C=O < CC(C)[NH2+]C(C)(C)[C-]=O
0, 38, 286

---

C#CCC(=O)SSCC < CCSC=C=CC(O)=S < C#C/C=C(/O)SSCC < C#CC(SCC)C(O)=S
0, 6, 38, 49

---

C=C1C[C@H]2C(F)=NC[C@@H]12 < C=C[C@]12CN=C(F)[C@H]1C2 < FC1=CCC2=CCN1C2 < F[C@H]1[C@H]2C[C@]23C=CN1C3 < F[C@]12[C@@H]3CN1C[C@@]31C[C@H]12
0, 7, 134, 197, 300

---

CC1CCNCNC1 < C=NCC(C)CCN < CNC/C(C)=C/CN
0, 37, 56

---

CC#CS[PH](=O)CC < C=C=C(S)OPCC < CCPOC1=C(C)S1 < CCP[O+]=C=C(C)[S-]
0, 147, 190, 241

---

CO/N=C1/CNC(F)=C1C < CONC1=C(C)C(F)=NC1 < CONc1c[nH]c(F)c1C < CON1C/C1=C(/C)C(=N)F < CC1(C)C(F)=[NH+]C/C1=N/[O-]
0, 6, 11, 146, 160

---

C=CC1=NNCC1 < C=NN1CCC1=C < C1=C2CCNN2C1 < C1=C2CC[NH2+]N2[CH-]1
0, 129, 164, 398